Partners for O=C(O)Cc1ccc(F)cc1: lowest calculated barriers found (electronic energies, gas phase; relative to separate molecules; products in contact; from a machine-learned potential, ±1 kcal/mol)

- isoprene → C=C(C)CCOC(=O)Cc1ccc(F)cc1 (barrier 38.9 kcal/mol, reaction energy -12.5 kcal/mol)
- pyrrole → O=C(O)CC1=C[C@H]2C(F)=C[C@@H]1[C@@H]1NC=C[C@@H]12 (barrier 44.9 kcal/mol, reaction energy 22.0 kcal/mol)
- hydrogen bromide → O=C(O)C[C@@H]1C=C[C@@](F)(Br)C=C1 (barrier 38.1 kcal/mol, reaction energy 13.2 kcal/mol)
- hydrogen cyanide → N=COC(=O)Cc1ccc(F)cc1 (barrier 22.9 kcal/mol, reaction energy -2.3 kcal/mol)
- formonitrile oxide → OC1(Cc2ccc(F)cc2)OC=NO1 (barrier 20.5 kcal/mol, reaction energy -26.9 kcal/mol)
- N,N-dimethylvinylamine → CC=[N+](C)C.[O-]/C(O)=C\c1ccc(F)cc1 (barrier 23.6 kcal/mol, reaction energy 18.5 kcal/mol)
- phosphaethene → CPOC(=O)Cc1ccc(F)cc1 (barrier 12.3 kcal/mol, reaction energy -33.7 kcal/mol)
- ozone → O=C(O)C[C@]12C=CC(F)=C[C@H]1OOO2 (barrier 10.6 kcal/mol, reaction energy -24.9 kcal/mol)
- formic acid → O=COC(O)(O)Cc1ccc(F)cc1 (barrier 35.1 kcal/mol, reaction energy 1.0 kcal/mol)
- 2-methoxybutadiene → C=CC(C)(OC)OC(=O)Cc1ccc(F)cc1 (barrier 29.6 kcal/mol, reaction energy -10.3 kcal/mol)